Calculated relative energies of isomers, kcal/mol (gas phase, no zero-point energy; best shapes found; machine-learned potential)

isomer,energy
NC1(S)CCCOC1,0.0
CCCOCC(N)=S,0.2 ± 0.6
C=CCC(N)(S)CO,13.7 ± 0.6
[NH3+]C1([S-])CCCOC1,17.7 ± 0.6

isomer,energy
C/C=C/C(C)OC=O,0.0
CC1=CC(C)OCO1,7.5 ± 0.3
C=C/C=C(/C)OCO,21.3 ± 0.3
C[C@H]1OCO[C@@H]2C[C@H]12,26.0 ± 0.3
C=C=CC(C)OCO,38.8 ± 0.3

isomer,energy
Oc1cc(OC(F)(F)F)ccn1,0.0
O=c1cc(OC(F)(F)F)cc[nH]1,0.2 ± 0.8
O=C1C=C(OC(F)(F)F)CC=N1,22.4 ± 0.8
O=C1CC(OC(F)(F)F)=CC=N1,23.2 ± 0.8

isomer,energy
C#CC(=O)C(=C=S)CO,0.0
C#CC(=O)C1(C=S)CO1,19.4 ± 0.7
C1=CS[C@H]2OC=1[C@]21CO1,69.2 ± 0.8

isomer,energy
CC1=CCCC(=S)S1,0.0
C[C@]12C=CC[C@@]1(S)S2,9.6 ± 0.6
C=CC1(C)SC(=C)S1,23.3 ± 0.6
C/C(S)=C/CC=C=S,30.5 ± 0.6
C=C1S[C@]2(S)CC[C@H]12,31.1 ± 0.6
CC1=[S+]C([S-])=CCC1,33.9 ± 0.6
CC1=[S+]C([S-])CC=C1,38.8 ± 2.1

isomer,energy
CC(=O)COS(C)(=O)=O,0.0
C/C(O)=C/OS(C)(=O)=O,8.0 ± 0.6
C=C(O)COS(C)(=O)=O,12.6 ± 0.6
C=S1(=O)OCC(C)(O)O1,42.7 ± 0.6
C=S(=O)(O)OCC(C)=O,49.8 ± 0.6
C=C1COS(C)(=O)(O)O1,52.8 ± 0.6

isomer,energy
CC(=C=O)CCOC(=O)Cl,0.0
C[C@]12CCOC(=O)[C@@]1(Cl)O2,1.5 ± 0.7
C=C(CCO)C(=O)C(=O)Cl,5.4 ± 0.7
CC1(C(=O)C(=O)Cl)CCO1,12.9 ± 0.7

isomer,energy
C=CCc1ccnc(O)c1,0.0
C=CCc1cc[nH]c(=O)c1,0.1 ± 0.7
Oc1cc(C2CC2)ccn1,4.2 ± 0.7
C=C/C=C1/C=CN=C(O)C1,18.9 ± 0.7
C=C/C=C1\C=C(O)N=CC1,28.1 ± 0.7

isomer,energy
C/C(S)=C1\CCCC1C,0.0
CC(=S)[C@H]1CCC[C@H]1C,0.4 ± 0.6
C[C@H](S)[C@@]12CCC[C@@H]1C2,8.0 ± 0.6
C/C=C(\CCC)C(C)=S,12.8 ± 0.6
C=C[C@H](C)C(=C)[C@@H](C)S,21.0 ± 0.6

isomer,energy
CC1=CCNN=C1C,0.0
CC1=C(C)N=NCC1,8.2 ± 0.6
CC1=C(C)NNC=C1,10.5 ± 0.6
CC1=C[CH-][NH+]=NC1C,16.3 ± 0.6
CC1=CCN=[NH+][C-]1C,18.1 ± 0.6
[CH2-][NH+]1C=C(C)C(C)=N1,68.8 ± 0.6